Calculated barriers (gas phase, no zero-point energy; relative to separate molecules)

Reactant: COC1(C)C[SiH2]S1
Product: C/[O+]=C(/C)C[SiH2][S-]
Barrier: 0.77 ± 0.02 eV

Reactant: COC1(C)C[SiH2]S1
Product: CO[SiH2]CC(C)=S
Barrier: 1.65 ± 0.02 eV

Reactant: COC1(C)C[SiH2]S1
Product: CC1=C[SiH2]S1.CO
Barrier: 2.80 ± 0.02 eV

Reactant: CB(O)N1CC1.SN=C1CNC1
Product: CB(OC1(NS)CNC1)N1CC1
Barrier: 1.92 ± 0.04 eV

Reactant: CC(=O)CC[C+](C)C
Product: CC(=[OH+])CC=C(C)C
Barrier: 0.02 ± 0.01 eV

Reactant: CC(=O)CC[C+](C)C
Product: CC1=[O+]CC(C)(C)C1
Barrier: 1.02 ± 0.02 eV

Reactant: CC(=O)CC[C+](C)C
Product: CC#[O+].CC=C(C)C
Barrier: 2.22 ± 0.01 eV

Reactant: Cc1nsc(O)n1.NC#CC1CC1
Product: Cc1nsc(=O)[nH]1.N=C=CC1CC1
Barrier: 0.26 ± 0.04 eV

Reactant: Cc1nsc(O)n1.NC#CC1CC1
Product: CC1(NC#CC2CC2)N=[S+][C-](O)N1
Barrier: 2.43 ± 0.04 eV

Reactant: BrCC1C=CN1.CC1=C(P)C1C
Product: C[C@H]1[C@@H](P)[C@]1(C)[C@H]1C=N[C@H]1CBr
Barrier: 1.00 ± 0.04 eV

Reactant: BrCC1C=CN1.CC1=C(P)C1C
Product: CC1=C(P[C@H]2CN[C@@H]2CBr)[C@@H]1C
Barrier: 2.96 ± 0.04 eV

Reactant: S=C1OCC=C1Br
Product: O=CCC(Br)=C=S
Barrier: 2.37 ± 0.02 eV

Reactant: S=C1OCC=C1Br
Product: Sc1occc1Br
Barrier: 3.27 ± 0.02 eV

Reactant: C1CC2=C(OO2)S1.CC1CC=N1
Product: CC1=N[C@H]([C@]23OO[C@H]2CCS3)C1
Barrier: 0.77 ± 0.04 eV

Reactant: CNCSO.CNOCF
Product: C/N=S(/O)CNC.OCF
Barrier: 1.25 ± 0.03 eV